Computed reactant, transition state and product (gas phase, no zero-point energy; from a machine-learned potential, ±1.3 kcal/mol)

C=C(C#COC)NN → C=C(NN)C(C)=C=O ([1,3] shift of a group)

Reactant (Å):
C 0.677 0.908 -2.219
C -0.172 0.905 -1.178
C 0.214 0.430 0.119
C 0.489 0.015 1.217
O 0.803 -0.410 2.406
C 1.406 -1.717 2.403
N -1.476 1.422 -1.264
N -2.529 0.684 -0.661
H 0.348 1.226 -3.198
H 1.707 0.625 -2.085
H 1.632 -1.941 3.440
H 2.315 -1.701 1.808
H 0.705 -2.445 1.999
H -1.726 1.631 -2.219
H -2.564 0.949 0.314
H -2.321 -0.309 -0.693

Transition state (Å), 47.1 kcal/mol above it:
C 0.612 1.181 -1.754
C -0.424 1.065 -0.856
C -0.220 0.549 0.427
C 0.624 0.141 1.277
O 1.301 -0.311 2.152
C 1.870 -2.517 1.745
N -1.708 1.451 -1.220
N -2.822 0.971 -0.504
H 0.441 1.497 -2.774
H 1.616 0.952 -1.438
H 2.046 -2.787 2.772
H 2.701 -2.242 1.118
H 0.918 -2.741 1.294
H -1.883 1.451 -2.210
H -2.950 1.567 0.302
H -2.616 0.044 -0.144

Product (Å), at -40.9 kcal/mol:
C 1.196 1.323 -1.082
C 0.265 0.512 -0.555
C 0.508 -0.380 0.592
C 1.157 0.120 1.626
O 1.711 0.555 2.551
C 0.081 -1.828 0.577
N -1.025 0.397 -1.107
N -2.119 0.693 -0.243
H 0.939 2.023 -1.865
H 2.225 1.267 -0.764
H 0.254 -2.298 1.543
H 0.631 -2.380 -0.183
H -0.979 -1.909 0.342
H -1.117 0.962 -1.939
H -1.838 1.370 0.459
H -2.380 -0.156 0.240

Changing bonds at start, saddle and product (Å; atoms numbered as listed): O5–C6 1.44, 2.32, 3.50; C3–C6 3.35, 3.94, 1.51